Hydrogen transfer between molecules, calculated (electronic energies, gas phase; relative to separate molecules; products in contact)

barrier, reaction energy in kcal/mol
CC(=O)S.CC1CC=NC1 | CC(=O)[S-].CC1CC=[NH+]C1 | 1 ± 1 | -1 ± 1
C=C1NC2CN12.CC1(Br)NC1=S | CC1(Br)N=C1[S-].CC1=[N+]2CC2N1 | 8 ± 1 | -7 ± 1
O=C(F)CC1CC1.[CH2-][S+](C)C | C[S+](C)C.[O-]/C(F)=C\C1CC1 | 14 ± 1 | -2 ± 1
CC1=C(N=S)N1.CNC1CO1 | C/[NH+]=C1/CO1.CC1N/C1=N/[S-] | 19 ± 2 | +2 ± 2
CC(N)(N)NN.CPC1=C(N)S1 | CC(N)(N)N[NH3+].CPC1=C([NH-])S1 | 19 ± 1 | +8 ± 1
CSC(N)C#N.O=c1cncno1 | C=[S+]C(N)C#N.[O-]C1=CN=CNO1 | 50 ± 3 | +48 ± 2